Substituent effects on [R]c1cc[nH]c(=O)c1, calculated (gas phase, electronic energies; closed-shell steps only; lowest routes found; from a machine-learned potential)

R = 2-hydroxyethyl: O=c1cc(CCO)cc[nH]1 → O=C1N=C[C@H]2[C@H](CCO)[C@@H]12

barrier, kcal/mol
N#Cc1cc[nH]c(=O)c1 → N#C[C@H]1[C@@H]2C=NC(=O)[C@H]12: 109.7 ± 0.6
O=c1cc(Br)cc[nH]1 → O=C1N=C[C@H]2[C@H](Br)[C@@H]12: 110.1 ± 0.6
O=c1cc(Cl)cc[nH]1 → O=C1N=C[C@H]2[C@H](Cl)[C@@H]12: 110.9 ± 0.6
O=Cc1cc[nH]c(=O)c1 → O=C[C@H]1[C@@H]2C=NC(=O)[C@H]12: 111.7 ± 0.6
O=c1cc(CF)cc[nH]1 → O=C1N=C[C@H]2[C@H](CF)[C@@H]12: 112.2 ± 0.7
O=c1cc(CCO)cc[nH]1 → O=C1N=C[C@H]2[C@H](CCO)[C@@H]12: 113.3 ± 0.8
Cc1cc[nH]c(=O)c1 → C[C@H]1[C@@H]2C=NC(=O)[C@H]12: 113.9 ± 0.6
O=c1cc(F)cc[nH]1 → O=C1N=C[C@H]2[C@H](F)[C@@H]12: 119.8 ± 2.1
O=c1cc(O)cc[nH]1 → O=C1N=C[C@H]2[C@H](O)[C@@H]12: 120.6 ± 0.6